Calculated start, saddle point and product (gas phase, no zero-point energy; ±0.6 kcal/mol)

O=C1ON2CC12Br → O=C=C(Br)CN=O

Start (Å)
O -2.4 0.1 -0.6
C -1.3 -0.2 -0.4
O -0.7 -1.4 -0.1
N 0.7 -0.9 -0.3
C 0.8 0.1 0.8
C 0.1 0.5 -0.4
Br 0.6 1.8 -1.6
H 0.3 -0.2 1.7
H 1.8 0.4 0.9

Saddle point (Å), 36.0 kcal/mol above the start
O -2.2 -0.1 -1.2
C -1.2 0.0 -0.6
O -0.8 -1.5 0.3
N 0.5 -1.3 -0.0
C 0.8 -0.0 0.7
C -0.0 0.6 -0.4
Br 0.4 2.3 -1.2
H 0.5 0.0 1.7
H 1.9 0.2 0.5

Product (Å), +11.1 kcal/mol from the start
O -2.6 0.9 -1.0
C -1.4 0.8 -0.8
O 0.7 -2.4 0.6
N 1.0 -1.4 0.0
C 0.4 -0.1 0.6
C -0.2 0.7 -0.5
Br 1.0 1.7 -1.7
H -0.3 -0.4 1.3
H 1.2 0.4 1.1

Bond lengths, start to saddle to product (Å; atoms in order): C2–O3 1.38, 1.84, 4.05; N4–C6 1.50, 1.99, 2.45